Computed reactions, easiest found (gas phase, no zero-point energy; products apart)

{
 "reactant": "CS(=O)CC(=O)S",
 "reactions_kcal_mol": [
  {
   "product": "CS(=O)CC(O)=S",
   "barrier": 27.8,
   "reaction_energy": 0.8,
   "error": 0.5,
   "type": "[1,3] hydrogen shift"
  },
  {
   "product": "C[S+](O)/C=C(\\[O-])S",
   "barrier": 43.8,
   "reaction_energy": 13.9,
   "error": 0.5,
   "type": "[1,3] hydrogen shift"
  },
  {
   "product": "C=C(O)S.C=S=O",
   "barrier": 47.3,
   "reaction_energy": 33.7,
   "error": 0.5
  },
  {
   "product": "C[S+](O)/C=C(/[O-])S",
   "barrier": 49.7,
   "reaction_energy": 18.7,
   "error": 0.5,
   "type": "[1,3] hydrogen shift"
  },
  {
   "product": "[CH2-][S+](O)CC(=O)S",
   "barrier": 53.4,
   "reaction_energy": 30.5,
   "error": 0.5,
   "type": "[1,3] hydrogen shift"
  }
 ]
}


{
 "reactant": "N#Cc1ccc(CC(=O)S)cc1",
 "reactions_kcal_mol": [
  {
   "product": "C=C1C=CC(C#N)=CC1.O=C=S",
   "barrier": 50.8,
   "reaction_energy": 23.4,
   "error": 0.8
  },
  {
   "product": "N#Cc1ccc(/C=C(\\O)S)cc1",
   "barrier": 67.9,
   "reaction_energy": 12.5,
   "error": 0.8,
   "type": "[1,3] hydrogen shift"
  },
  {
   "product": "Cc1ccc(C#N)cc1.O=C=S",
   "barrier": 69.6,
   "reaction_energy": -8.9,
   "error": 0.8
  },
  {
   "product": "N#CC1=C[C@@H]2[C@H](C=C1)[C@H]2C(=O)S",
   "barrier": 74.2,
   "reaction_energy": 30.9,
   "error": 2.2
  },
  {
   "product": "N#CC1=CC=C2CC(=O)SC2C1",
   "barrier": 75.4,
   "reaction_energy": 11.8,
   "error": 2.2
  }
 ]
}


{
 "reactant": "CSCC(=O)S",
 "reactions_kcal_mol": [
  {
   "product": "CSCC(O)=S",
   "barrier": 33.5,
   "reaction_energy": 2.4,
   "error": 0.4,
   "type": "[1,3] hydrogen shift"
  },
  {
   "product": "CSC=C=O.S",
   "barrier": 64.2,
   "reaction_energy": 30.1,
   "error": 0.4,
   "type": "loss of hydrogen sulfide"
  },
  {
   "product": "CS/C=C(/O)S",
   "barrier": 66.9,
   "reaction_energy": 17.0,
   "error": 0.4,
   "type": "[1,3] hydrogen shift"
  },
  {
   "product": "CS/C=C(\\O)S",
   "barrier": 70.0,
   "reaction_energy": 13.9,
   "error": 0.4,
   "type": "[1,3] hydrogen shift"
  },
  {
   "product": "CSC.O=C=S",
   "barrier": 73.6,
   "reaction_energy": -6.5,
   "error": 0.4
  },
  {
   "product": "CSC(=O)CS",
   "barrier": 76.1,
   "reaction_energy": -1.4,
   "error": 0.4
  },
  {
   "product": "C.O=C1CSS1",
   "barrier": 80.1,
   "reaction_energy": 10.4,
   "error": 2.0,
   "type": "loss of methane"
  },
  {
   "product": "O=C1CSC1.S",
   "barrier": 80.7,
   "reaction_energy": 22.6,
   "error": 0.4,
   "type": "loss of hydrogen sulfide"
  }
 ]
}


{
 "reactant": "O=C(S)CS",
 "reactions_kcal_mol": [
  {
   "product": "OC(=S)CS",
   "barrier": 31.8,
   "reaction_energy": 1.7,
   "error": 0.4,
   "type": "[1,3] hydrogen shift"
  },
  {
   "product": "OC1(S)CS1",
   "barrier": 38.2,
   "reaction_energy": 16.0,
   "error": 0.4
  },
  {
   "product": "O=C1CS1.S",
   "barrier": 48.3,
   "reaction_energy": 28.1,
   "error": 0.4,
   "type": "loss of hydrogen sulfide"
  },
  {
   "product": "O/C(S)=C/S",
   "barrier": 64.5,
   "reaction_energy": 15.8,
   "error": 0.3,
   "type": "[1,3] hydrogen shift"
  },
  {
   "product": "CS.O=C=S",
   "barrier": 70.3,
   "reaction_energy": -8.1,
   "error": 0.4,
   "type": "loss of methanethiol"
  },
  {
   "product": "C=C(S)OS",
   "barrier": 76.8,
   "reaction_energy": 38.6,
   "error": 0.4,
   "type": "[1,3] shift of a group"
  }
 ]
}


{
 "reactant": "O=C(S)Cc1ccc(C(F)(F)F)cc1",
 "reactions_kcal_mol": [
  {
   "product": "OC(=S)Cc1ccc(C(F)(F)F)cc1",
   "barrier": 31.8,
   "reaction_energy": 2.0,
   "error": 1.0,
   "type": "[1,3] hydrogen shift"
  },
  {
   "product": "C=C1C=CC(C(F)(F)F)=CC1.O=C=S",
   "barrier": 50.3,
   "reaction_energy": 23.2,
   "error": 1.0
  },
  {
   "product": "Cc1ccc(C(F)(F)F)cc1.O=C=S",
   "barrier": 70.4,
   "reaction_energy": -8.1,
   "error": 1.0
  },
  {
   "product": "O=C1CC2=CC=C(C(F)(F)F)CC2S1",
   "barrier": 74.8,
   "reaction_energy": 11.8,
   "error": 1.1
  }
 ]
}


{
 "reactant": "C#CCC(=O)S",
 "reactions_kcal_mol": [
  {
   "product": "C#CCC(O)=S",
   "barrier": 32.9,
   "reaction_energy": 3.2,
   "error": 0.4,
   "type": "[1,3] hydrogen shift"
  },
  {
   "product": "C=C=C.O=C=S",
   "barrier": 36.6,
   "reaction_energy": -8.4,
   "error": 0.4
  },
  {
   "product": "C#CC=C=O.S",
   "barrier": 63.1,
   "reaction_energy": 28.3,
   "error": 0.4,
   "type": "loss of hydrogen sulfide"
  },
  {
   "product": "C#C/C=C(/O)S",
   "barrier": 63.6,
   "reaction_energy": 12.4,
   "error": 0.4,
   "type": "[1,3] hydrogen shift"
  },
  {
   "product": "C=C1CC(=O)S1",
   "barrier": 64.9,
   "reaction_energy": -21.8,
   "error": 2.0
  },
  {
   "product": "O=C(S)C1C=C1",
   "barrier": 70.5,
   "reaction_energy": 15.8,
   "error": 0.4
  },
  {
   "product": "C=C=CC(=O)S",
   "barrier": 71.1,
   "reaction_energy": -4.2,
   "error": 0.5,
   "type": "[1,3] shift of a group"
  },
  {
   "product": "C#CC.O=C=S",
   "barrier": 71.2,
   "reaction_energy": -9.8,
   "error": 0.4
  },
  {
   "product": "SC1C=C=CO1",
   "barrier": 75.6,
   "reaction_energy": 49.2,
   "error": 0.4
  }
 ]
}